Calculated reactions, lowest barriers found (gas phase, no zero-point energy; reactants and products apart; machine-learned potential, ±0.6 kcal/mol)

# C=CC(O)(C=C)NC
→ C=CC(=O)C=C.CN: ΔE 7.7 kcal/mol; barrier 39.2 kcal/mol  (loss of methylamine)
→ C=CC(C=C)=NC.O: ΔE 7.8 kcal/mol; barrier 48.0 kcal/mol  (loss of water)
→ C=C/C(O)=C/C.C=N: ΔE 11.7 kcal/mol; barrier 57.0 kcal/mol
→ C=C[C@]1(NC)C[C@@H]1O: ΔE 9.8 kcal/mol; barrier 59.4 kcal/mol

---

# C#CC(P)(CC)OC
→ C=C=C(P)CC.C=O: ΔE 4.9 kcal/mol; barrier 44.5 kcal/mol  (loss of formaldehyde)
→ C#CC(=P)CC.CO: ΔE 9.1 kcal/mol; barrier 48.9 kcal/mol  (loss of methanol)
→ C=C.C=C=C(P)OC: ΔE 22.8 kcal/mol; barrier 59.9 kcal/mol  (loss of ethylene)
→ CCC(P)=C=COC: ΔE -5.8 kcal/mol; barrier 65.9 kcal/mol  ([1,3] shift of a group)

---

# C=C(C)/C(=N\C)C(=C)S
→ C=NC(C(=C)S)=C(C)C: ΔE 2.1 kcal/mol; barrier 42.0 kcal/mol  ([1,5] hydrogen shift)
→ C=C(C)/C(=N\C)C(C)=S: ΔE -1.2 kcal/mol; barrier 59.7 kcal/mol  ([1,3] hydrogen shift)

---

# NC1CC2=C1SOCC2
→ C=C1CCOS/C1=C\N: ΔE -13.8 kcal/mol; barrier 27.0 kcal/mol  (ring opening)
→ C=C1CC(N)C1=S.C=O: ΔE 13.9 kcal/mol; barrier 36.1 kcal/mol  (retro-[4+2] cycloaddition)
→ N[C@H]1C[C@@]12[C]SOCC2: ΔE 22.8 kcal/mol; barrier 40.9 kcal/mol  ([1,2] shift of a group)
→ CC1=C(C=N)SOCC1: ΔE -16.0 kcal/mol; barrier 86.0 kcal/mol

---

# C=C/N=C(/F)Br.C=C=NC(C)N
→ C=C/N=C(/F)C/C(Br)=N/C(C)N: ΔE -37.8 kcal/mol; barrier 22.9 kcal/mol
→ C=C(CC/N=C(/F)Br)/N=C(\C)N: ΔE -41.5 kcal/mol; barrier 30.4 kcal/mol  (addition)
→ C#CN(CC/N=C(/F)Br)C(C)N: ΔE -0.7 kcal/mol; barrier 47.0 kcal/mol  (addition)

---

# C1=CN2NC12.CC1=NNCC1
→ C=C1CCNN1[C@H]1CN2N[C@H]12: ΔE -20.7 kcal/mol; barrier 33.6 kcal/mol  (addition)